Lowest calculated barriers found (electronic energies, gas phase; products apart; closed-shell steps only; ±3 kJ/mol)

reactant: CCO/C=C(\C=C=O)NS
product: C=C.O=C1C=C(NS)CO1
barrier: 144 kJ/mol
reaction energy: -72 kJ/mol

reactant: CCO/C=C(\C=C=O)NS
product: CCC1C(=O)OC=C1NS
barrier: 173 kJ/mol
reaction energy: -152 kJ/mol

reactant: C=CNCC(C)(C)C(N)=O
product: C=CN=C.CC(C)=C(N)O
barrier: 334 kJ/mol
reaction energy: 200 kJ/mol

reactant: C=CNCC(C)(C)C(N)=O
product: C=CNCC(C)C.N=C=O
barrier: 371 kJ/mol
reaction energy: 76 kJ/mol

reactant: C=C(F)OC1CSS1
product: C1=CSS1.CC(=O)F
barrier: 139 kJ/mol
reaction energy: -63 kJ/mol